Isomers by computed energy, eV (gas phase, no zero-point energy; best shapes found; ±0.03 eV)

isomer,energy
CC(C)C(=O)C(C)(C)S,0.00
CC(C)=C(O)C(C)(C)S,0.66
C[C@H]1C[C@]1(O)C(C)(C)S,0.87

---

isomer,energy
C[Si@]1(Cl)COC[C@@H]1C#N,0.00
C[Si]1(C(Cl)C#N)COC1,2.50
C[Si]1(N=C=CCl)COC1,2.95